Calculated relative energies of isomers, kcal/mol (electronic energies, gas phase; best shapes found; machine-learned potential, ±0.6 kcal/mol)

| isomer | energy |
|---|---|
| C[C@H]1CC(CCl)=N[C@@H]1ON | 0.0 |
| C[C@H]1C/C(=C\Cl)N[C@@H]1ON | 2.6 |
| C/C(=C\ON)CC(=N)CCl | 17.1 |

| isomer | energy |
|---|---|
| C#CC(=C=C=NC)C(N)=O | 0.0 |
| C#CC(=C=O)C#CN(C)N | 45.2 |
| C#CC(=C=O)/C=[C-]/[N+](C)=N | 56.4 |
| C#C/C(C#C[N+](=C)N)=C\[O-] | 68.8 |

| isomer | energy |
|---|---|
| C=C/N=C(\C)NCO | 0.0 |
| CC1CC(NCO)=N1 | 5.2 |
| C/C=N/C(C)=N\CO | 5.4 |
| C=C(/N=C/C)NCO | 8.6 |

| isomer | energy |
|---|---|
| CC(C=N)C(=O)F | 0.0 |
| C/C=C(F)/C=[NH+]\[O-] | 57.1 |
| C[C@H]1[C@@H]2NO[C@]12F | 89.3 |

| isomer | energy |
|---|---|
| C=CC(=C/N)/C(Cl)=C(\Cl)SC | 0.0 |
| C/C=C(C=N)/C(Cl)=C(\Cl)SC | 3.2 |
| CS/C(Cl)=C(\Cl)C1=CCC1N | 12.1 |

| isomer | energy |
|---|---|
| C=C(C(=O)CC)C(C)Cl | 0.0 |
| C[C@H](Cl)[C@]1(C)CCC1=O | 2.4 |
| CCC(=O)[C@]1(C)C[C@H]1Cl | 7.3 |
| C=C(/C(O)=C/C)C(C)Cl | 10.3 |
| CCC1(O)C/C1=C(/C)Cl | 31.7 |

| isomer | energy |
|---|---|
| O=C(O)C(O)NCCO | 0.0 |
| OC1NCCOC1(O)O | 3.1 |
| NCCOC(O)(O)C=O | 17.3 |

| isomer | energy |
|---|---|
| O=C1CCC(CCO)=N1 | 0.0 |
| N=C1CCOC(=O)CC1 | 2.7 |
| N=C1CCC(=O)C1CO | 8.4 |
| N=C1CC=C(O)C1CO | 16.8 |
| N=C(CC=C=O)CCO | 31.3 |
| N=C(CC#CO)CCO | 62.6 |

| isomer | energy |
|---|---|
| CCC(=O)C(=O)N[SiH3] | 0.0 |
| CCC(=O)C(=N)O[SiH3] | 5.5 |
| CCC(=O)C(=O)[SiH2]N | 13.9 |
| CCC(=O)C1([SiH3])NO1 | 86.7 |

| isomer | energy |
|---|---|
| CCN(CN)C(C)=O | 0.0 |
| CCO/C(C)=N/CN | 16.8 |
| C=NC(C)(N)OCC | 25.3 |